Loss of ethane: 12 computed examples (gas phase, no zero-point energy; products apart; closed-shell steps only; machine-learned potential)

barrier, reaction energy in kJ/mol
- CC[C@]1(S)CO[C@@H](F)[C@]1(C)O → CC.C[C@@]1(O)C(=S)CO[C@H]1F: 317 ± 3, +71 ± 3
- CC#CC(C)(O)CC → CC.CC#CC(C)=O: 375 ± 1, +45 ± 1
- CCCCC(C)(C)CC → C=C(C)CCCC.CC: 465 ± 2, +88 ± 2
- CCB(N)C(C)N → CC.CC(N)B=N: 341 ± 2, +143 ± 2
- CC[C@]1(N)O[C@@]1(Br)CCl → CC.N=C1OC1(Br)CCl: 464 ± 3, +122 ± 3
- CCC(=O)C(C)(O)CC → CC.CCC(=O)C(C)=O: 388 ± 2, +65 ± 2
- CC[SiH](C)N(C)SC(C)C → C=[SiH]N(C)SC(C)C.CC: 373 ± 3, +213 ± 3
- CCC(C)/C(C)=C(\S)Cl → C/C=C(/C)C(=S)Cl.CC: 298 ± 3, +73 ± 3
- CCN(C)[SiH](O)CC → CC.CCN(C)[SiH]=O: 255 ± 2, +130 ± 2
- CCC(O)N=O → CC.O=CN=O: 407 ± 2, +97 ± 9
- CCC(C)/C(C)=C(\S)Cl → C/C=C(\C)C(=S)Cl.CC: 258 ± 3, +60 ± 3
- CCC(N)(C#CF)[SiH2]C → CC.C[SiH2]C(=N)C#CF: 439 ± 3, +73 ± 3